Lowest calculated barriers found (gas phase, electronic energies; reactants and products apart; closed-shell steps only)

Start: C#C/C(N)=C/C.NCC(=O)C=S
- C[C@@H]1S[C@H](C(=O)CN)C=C=C1N: barrier 2.5 ± 0.8 kcal/mol, reaction energy -27.7 ± 0.9 kcal/mol
- C[C@@H]1C(N)=C=CO[C@@]1(C=S)CN: barrier 23.9 ± 0.9 kcal/mol, reaction energy -7.8 ± 0.9 kcal/mol

---

Start: C[C@@]1(O)OC(=O)[C@H]2C[C@H]21
- CC(=O)[C@@H]1C[C@@H]1C(=O)O: barrier 48.1 ± 0.4 kcal/mol, reaction energy +2.1 ± 0.4 kcal/mol

---

Start: CC[C@@H]([C@@H](C)O)[C@@H](C)N=N
- C=C[C@H](CC)[C@@H](C)N=N.O: barrier 70.8 ± 0.7 kcal/mol, reaction energy +19.7 ± 0.7 kcal/mol
- C/C=C(/CC)C(C)N=N.O: barrier 73.7 ± 0.7 kcal/mol, reaction energy +16.3 ± 0.7 kcal/mol
- C.CC[C@@H](C=O)[C@@H](C)N=N: barrier 92.7 ± 0.7 kcal/mol, reaction energy +16.3 ± 0.7 kcal/mol
- CC=O.CCCC(C)N=N: barrier 93.4 ± 0.7 kcal/mol, reaction energy +13.7 ± 0.7 kcal/mol